Computed barriers and reaction energies (gas phase, electronic energies; machine-learned potential, ±1.8 kJ/mol)

Clc1nc[nH:1][n:2]1 → Clc1nc[n:1][nH:2]1 ([1,5] hydrogen shift): broken N1–H3; formed N2–H3; barrier 221 kJ/mol, ΔE = 1 kJ/mol

Clc1n[cH:1][nH:2]n1 → ClC1=N[CH2:1][N:2]=N1 ([1,5] hydrogen shift): broken N2–H3; formed C1–H3; barrier 234 kJ/mol, ΔE = 112 kJ/mol